Calculated relative energies of isomers, eV (gas phase, no zero-point energy; best shapes found; from a machine-learned potential, ±0.02 eV)

isomer,energy
C=C(C=O)C1CS1,0.00
C=C1C=CSOC1,0.37
C1=CCOSCC=1,1.81
C1=C2CC2OSC1,1.89
C=CC(=C)/C=[O+]\[S-],2.35
O=S1CC1C1=CC1,2.56

---

isomer,energy
C/N=C(Cl)/C=C\O,0.00
C/N=C(Cl)/C=C/O,0.34
C=C(C=O)N(C)Cl,1.60
CN(Cl)C1=CC1O,3.25